Computed reactions and their energies (electronic energies, gas phase; reactants and products apart; closed-shell steps only; machine-learned potential)

reactant: C#C/[N:1]=[C:2](/F)CS[NH:3]C
product: C#C[NH:1][C:2]1(F)CS[N:3]1C
bonds: broken N3-H4; formed N1-H4, C2-N3
reaction energy: 0.34 ± 0.03 eV

reactant: C#C/[N:1]=C(/F)[CH2:2][S:3][NH:4]C
product: C#C[NH:1]C(F)=[CH2:2].C[N:4]=[S:3]
bonds: broken C2-S3, N4-H5; formed N1-H5
reaction energy: 1.88 ± 0.09 eV

reactant: CNS[CH2:2]/C(F)=N\C#[CH:1]
product: CNS/[CH:2]=C(/F)N=C=[CH2:1]
bonds: broken C2-H3; formed C1-H3
reaction energy: -0.13 ± 0.03 eV

---

reactant: CC1C2=C(C2)[NH:3]1.NP/[N:1]=[CH:2]/F
product: C[C@H]1C2=C(C2)[N:3]1[C@@H:2](F)[NH:1]PN
bonds: broken N3-H4; formed N1-H4, C2-N3
reaction energy: -1.07 ± 0.03 eV

---

reactant: CCCC(C)(CO)[CH2:1][CH2:2][OH:3]
product: CCCC(C)(CO)[CH:1]=[CH2:2].[OH2:3]
bonds: broken C1-H4, C2-O3; formed O3-H4
reaction energy: 0.54 ± 0.02 eV

reactant: CCC[C:1](CO)([CH3:2])[CH2:3]CO
product: CCC[C:1](CO)=[CH2:2].OC[CH3:3]
bonds: broken C1-C3, C2-H4; formed C3-H4
reaction energy: 1.02 ± 0.02 eV

reactant: CCC[C:1](C)(CCO)[CH2:2][OH:3]
product: CCC[CH:1](C)CCO.[CH2:2]=[O:3]
bonds: broken C1-C2, O3-H4; formed C1-H4
reaction energy: 0.92 ± 0.02 eV

reactant: CCCC(C)(CO)[CH2:1][CH2:2][OH:3]
product: CCCC(C)(CO)[CH3:1].[CH2:2]=[O:3]
bonds: broken C1-C2, O3-H4; formed C1-H4
reaction energy: 0.82 ± 0.02 eV

---

reactant: CC(C)(CO)/C(=C/C=[O:2])[NH2:1]
product: CC(C)(CO)C(/C=C\[OH:2])=[NH:1]
bonds: broken N1-H3; formed O2-H3
reaction energy: 0.39 ± 0.03 eV

reactant: CC(C)(CO)/[C:1]([NH2:2])=[CH:3]/C=O
product: CC(C)(CO)[C:1]#[C:3]C=O.[NH3:2]
bonds: broken C1-N2, C3-H4; formed N2-H4
reaction energy: 1.94 ± 0.03 eV

---

reactant: O=[C:3]=[C:4]1SCS1.SC1O[CH:2]=C[NH:1]1
product: O=[C:3]([C@@H:2]1C=[N:1][C@@H](S)O1)[CH:4]1SCS1
bonds: broken N1-H5; formed C2-C3, H5-C4
reaction energy: -1.89 ± 0.04 eV

---

reactant: CC(=[O:1])[O:2][C:3]1([NH2:4])CC=CO1
product: C1=CO[C:3](=[NH:4])C1.CC([OH:1])=[O:2]
bonds: broken O2-C3, N4-H5; formed O1-H5
reaction energy: 0.38 ± 0.03 eV

reactant: CC(=O)O[C:1]1([NH2:2])C[CH:3]=C[O:4]1
product: CC(=O)O[C:1](C[CH2:3]C=[O:4])=[NH:2]
bonds: broken C1-O4, N2-H5; formed C3-H5
reaction energy: -0.01 ± 0.03 eV

reactant: CC(=[O:1])[O:2][C:3]1(N)CC=[CH:4][O:5]1
product: CC([O:1]/[CH:4]=C\C[C:3](N)=[O:5])=[O:2]
bonds: broken O2-C3, C4-O5; formed O1-C4
reaction energy: -0.43 ± 0.03 eV

reactant: C[C:1](OC1(N)O[CH:4]=C[CH2:3]1)=[O:2]
product: C[C@H:1]1O[C@@]2(N)O[C@H:4](C=[CH:3]2)[O:2]1
bonds: broken C3-H5; formed C1-H5, O2-C4
reaction energy: 0.87 ± 0.03 eV